Computed activation energies (electronic energies, gas phase; relative to separate molecules; machine-learned potential)

Reactant: CC/N=C(\N=O)SC(N)O
Product: CCNC(=S)N=O.NC=O
Barrier: 7.4 ± 2.1 kcal/mol

Reactant: CC/N=C(\N=O)SC(N)O
Product: CCNC(=S)N=O.N=CO
Barrier: 19.1 ± 2.1 kcal/mol

Reactant: CC/N=C(\N=O)SC(N)O
Product: CC/N=C1/SC(N)O[NH+]1[O-]
Barrier: 43.2 ± 2.1 kcal/mol

Reactant: CC/N=C(\N=O)SC(N)O
Product: CC/N=C(\N=O)SC=N.O
Barrier: 58.0 ± 2.1 kcal/mol

* * *

Reactant: CC(S)N(C)P.O=N[C@]12C[C@H]1S2
Product: C[C@H](SS[C@@H]1C[C@H]1N=O)N(C)P
Barrier: 49.4 ± 0.8 kcal/mol

* * *

Reactant: O=C(Cl)C1=N[C@H]2C[C@H]2O1
Product: O=C(Cl)C1N=CC=CO1
Barrier: 37.6 ± 0.6 kcal/mol

Reactant: O=C(Cl)C1=N[C@H]2C[C@H]2O1
Product: C=C/C=N\C(=O)C(=O)Cl
Barrier: 46.9 ± 0.6 kcal/mol

Reactant: O=C(Cl)C1=N[C@H]2C[C@H]2O1
Product: C=C1C=NC(C(=O)Cl)O1
Barrier: 85.7 ± 2.1 kcal/mol

* * *

Reactant: CC(=N)SN(C)C#N
Product: CN=C=NNC(C)=S
Barrier: 48.4 ± 0.6 kcal/mol

Reactant: CC(=N)SN(C)C#N
Product: C=NC#N.CC(N)=S
Barrier: 49.0 ± 0.6 kcal/mol

Reactant: CC(=N)SN(C)C#N
Product: Cc1nc(=N)n(C)s1
Barrier: 57.8 ± 0.6 kcal/mol

Reactant: CC(=N)SN(C)C#N
Product: CN=C=N.N=C1CS1
Barrier: 70.4 ± 0.6 kcal/mol

Reactant: CC(=N)SN(C)C#N
Product: C.CN(C#N)SC#N
Barrier: 103.3 ± 0.6 kcal/mol

* * *

Reactant: C=COCC(=C)OP(N)CN
Product: C=C(CCC=O)OP(N)CN
Barrier: 33.6 ± 0.8 kcal/mol

Reactant: C=COCC(=C)OP(N)CN
Product: C=COCC(C)=O.N/C=P\N
Barrier: 53.8 ± 0.8 kcal/mol

Reactant: C=COCC(=C)OP(N)CN
Product: C=C([CH-]/[O+]=C\C)OP(N)CN
Barrier: 59.2 ± 0.8 kcal/mol

Reactant: C=COCC(=C)OP(N)CN
Product: C#C.C=C(CO)OP(N)CN
Barrier: 83.4 ± 0.8 kcal/mol

* * *

Reactant: C=CC(N)(O)C(=C)OC
Product: C=CC(=O)C(=C)OC.N
Barrier: 41.0 ± 0.6 kcal/mol

Reactant: C=CC(N)(O)C(=C)OC
Product: C=CC(=N)C(=C)OC.O
Barrier: 56.2 ± 0.6 kcal/mol

Reactant: C=CC(N)(O)C(=C)OC
Product: C=C=C(N)C(=C)OC.O
Barrier: 62.7 ± 0.7 kcal/mol

Reactant: C=CC(N)(O)C(=C)OC
Product: C=C(OC)[C@]1(N)O[C@H]1C
Barrier: 69.1 ± 0.6 kcal/mol

Reactant: C=CC(N)(O)C(=C)OC
Product: C=[C-]C([NH3+])(O)C(=C)OC
Barrier: 73.8 ± 0.6 kcal/mol

Reactant: C=CC(N)(O)C(=C)OC
Product: C#COC.C/C=C(\N)O
Barrier: 81.1 ± 0.6 kcal/mol